Easiest reactions found, calculated (gas phase, electronic energies; reactants and products apart; closed-shell steps only; from a machine-learned potential)

From C=N/C(=C\N)OCC
1. CCO/C(C=N)=N/C; reaction energy -7 ± 1 kcal/mol, activation energy 43 ± 1 kcal/mol  ([1,5] hydrogen shift)
2. CCOC1=NCC1N; reaction energy -1 ± 1 kcal/mol, activation energy 44 ± 1 kcal/mol  (ring closure (ring of 4))
3. C/N=C1\O[C@H](C)[C@H]1N; reaction energy -8 ± 1 kcal/mol, activation energy 52 ± 2 kcal/mol
From C1OC2(CSNSS2)O1
1. C=O.O=C1CSNSS1; reaction energy -1 ± 1 kcal/mol, activation energy 39 ± 1 kcal/mol  (retro-[2+2] cycloaddition)
2. SSNSC=C1OCO1; reaction energy +14 ± 1 kcal/mol, activation energy 50 ± 1 kcal/mol
From C/C(F)=C(/[O-])Cl
1. C/C(Cl)=C(/[O-])F; reaction energy -6 ± 1 kcal/mol, activation energy 36 ± 1 kcal/mol
2. C/C([O-])=C(/F)Cl; reaction energy +16 ± 1 kcal/mol, activation energy 67 ± 1 kcal/mol
From FCC(=S)Cl.N=N/C(Cl)=C/N
1. [NH2+]=C/C(Cl)=N/NC([S-])(Cl)CF; reaction energy +5 ± 1 kcal/mol, activation energy 9 ± 1 kcal/mol  (addition)
2. Cl.N=N/C(Cl)=C/NC(=S)CF; reaction energy -14 ± 1 kcal/mol, activation energy 24 ± 1 kcal/mol
From C/C=C(\N)C(C)C(C)C
1. C/C=C(\N)CC.C=CC; reaction energy +25 ± 1 kcal/mol, activation energy 59 ± 1 kcal/mol  (loss of propene)
2. CCC(=N)C(C)C(C)C; reaction energy -2 ± 1 kcal/mol, activation energy 77 ± 1 kcal/mol
3. C/C=C(\[NH3+])[C-](C)C(C)C; reaction energy +70 ± 1 kcal/mol, activation energy 80 ± 1 kcal/mol  ([1,3] hydrogen shift)
From C=C([SiH3])CO.CC(S)/C=N\O
1. C[C@H](S)[C@H](N=O)[C@](C)([SiH3])CO; reaction energy -3 ± 1 kcal/mol, activation energy 46 ± 1 kcal/mol  (addition)
2. C[C@](S)(/C=N\O)C[C@@H]([SiH3])CO; reaction energy -19 ± 1 kcal/mol, activation energy 74 ± 1 kcal/mol  (addition)
From C=NOSCO.NC(F)C1=CN1
1. N[C@H](F)C1=N[C@H]1CNOSCO; reaction energy -47 ± 1 kcal/mol, activation energy 10 ± 1 kcal/mol  (addition)
From C=C(O)P1CC=NC1=O
1. C=C=O.OC1=PCC=N1; reaction energy +22 ± 1 kcal/mol, activation energy 30 ± 1 kcal/mol  (loss of ketene)
2. O=C=NC1CP=C(O)C1; reaction energy -14 ± 1 kcal/mol, activation energy 35 ± 1 kcal/mol  ([3,3] sigmatropic shift)
3. C=C/N=C1/OP1C(=C)O; reaction energy +32 ± 1 kcal/mol, activation energy 48 ± 1 kcal/mol  ([1,5] shift of a group)
4. O=C1CC2CP1C(=O)N2; reaction energy -25 ± 1 kcal/mol, activation energy 48 ± 1 kcal/mol
5. C=C1OC2CP1C(=O)N2; reaction energy -14 ± 1 kcal/mol, activation energy 49 ± 1 kcal/mol
6. CC(=O)P1CC=NC1=O; reaction energy -13 ± 1 kcal/mol, activation energy 59 ± 1 kcal/mol  ([1,3] hydrogen shift)
7. C=CN1CC(O)=PC1=O; reaction energy -4 ± 1 kcal/mol, activation energy 64 ± 1 kcal/mol  ([3,3] sigmatropic shift)
8. O=C1CN2CCP1C2=O; reaction energy 0 ± 1 kcal/mol, activation energy 68 ± 1 kcal/mol
From CC(C)(N)C=C=N
1. CC(C)=CC#N.N; reaction energy -15 ± 1 kcal/mol, activation energy 34 ± 1 kcal/mol  (loss of ammonia)
2. CC(C)=CC(=N)N; reaction energy -21 ± 1 kcal/mol, activation energy 48 ± 1 kcal/mol  ([1,3] shift of a group)
3. C#CN.CC(C)=N; reaction energy +30 ± 1 kcal/mol, activation energy 48 ± 1 kcal/mol
4. CC(C)([NH3+])C#C[NH-]; reaction energy +51 ± 1 kcal/mol, activation energy 58 ± 1 kcal/mol  ([1,3] hydrogen shift)
5. C#CN.C=C(C)N; reaction energy +34 ± 1 kcal/mol, activation energy 61 ± 1 kcal/mol
6. CC(C)(N)CC#N; reaction energy -28 ± 1 kcal/mol, activation energy 66 ± 1 kcal/mol
7. C=C(C)C=C=N.N; reaction energy +13 ± 1 kcal/mol, activation energy 74 ± 1 kcal/mol  (loss of ammonia)
8. C.C/C(N)=C\C#N; reaction energy -15 ± 1 kcal/mol, activation energy 74 ± 1 kcal/mol  (loss of methane)
From O=C1S[C@H]2C(=O)N[C@@H]12
1. N=CC(=O)SC=C=O; reaction energy +17 ± 1 kcal/mol, activation energy 55 ± 1 kcal/mol
2. O=C1N[C@H]2S[C@@H]12.[C-]#[O+]; reaction energy +21 ± 1 kcal/mol, activation energy 58 ± 1 kcal/mol  (loss of carbon monoxide)
3. N=C=O.O=C1C=CS1; reaction energy +15 ± 1 kcal/mol, activation energy 62 ± 1 kcal/mol  (retro-[2+2] cycloaddition)
4. O=C1C=CN1.O=C=S; reaction energy +13 ± 1 kcal/mol, activation energy 63 ± 2 kcal/mol  (retro-[2+2] cycloaddition)
5. O=C1S[C@H]2C(O)=N[C@@H]12; reaction energy +15 ± 1 kcal/mol, activation energy 65 ± 1 kcal/mol  ([1,3] hydrogen shift)
6. [O-]C1=N[C@H]2C(O)=[S+][C@@H]12; reaction energy +57 ± 1 kcal/mol, activation energy 68 ± 1 kcal/mol  ([1,4] hydrogen shift)
7. O=C1N=CC1S.[C-]#[O+]; reaction energy +26 ± 1 kcal/mol, activation energy 70 ± 1 kcal/mol  (loss of carbon monoxide)
8. O=C1SC2=C(O)NC12; reaction energy +49 ± 1 kcal/mol, activation energy 90 ± 1 kcal/mol  ([1,3] hydrogen shift)
From Cl[C@]12C=C=CC[C@H]1C2
1. C#C/C=C(\Cl)CC=C; reaction energy -15 ± 1 kcal/mol, activation energy 43 ± 1 kcal/mol
2. Cl[C@]12C=C3C[C@@H]3[C@H]1C2; reaction energy +10 ± 1 kcal/mol, activation energy 61 ± 2 kcal/mol
3. C=C1C=C=CCC1Cl; reaction energy -10 ± 1 kcal/mol, activation energy 67 ± 1 kcal/mol
From CC(=O)C#CN(C)N(C)C
1. C=NC.CN=C=CC(C)=O; reaction energy -20 ± 1 kcal/mol, activation energy 35 ± 1 kcal/mol
2. CC(O)=C=C1CN1N(C)C; reaction energy +25 ± 1 kcal/mol, activation energy 69 ± 1 kcal/mol